Isomers, calculated energies in kcal/mol (gas phase, no zero-point energy; best shapes found; from a machine-learned potential, ±0.8 kcal/mol)

isomer,energy
CC1=COCC(C(C)Br)=C1Cl,0.0
CC1=C(Cl)/C(=C\CBr)COC1,6.7
CC1=C(Cl)/C(=C(\C)Br)COC1,7.3
C=C(Br)C1=C(Cl)C(C)COC1,8.2
CC1=C(Cl)[C@@]2(COC1)C[C@@H]2Br,13.6